Computed reactions and their energies (electronic energies, gas phase; products apart; closed-shell steps only; machine-learned potential, ±0.8 kcal/mol)

reactant: C/C(=C1\B(N)[C@H:2]([Cl:3])[CH2:1]1)[C@H](C)Cl
product: C/C(=C1\B(N)[CH:2]=[CH:1]1)C(C)Cl.[ClH:3]
bonds: broken C1–H4, C2–Cl3; formed Cl3–H4
reaction energy: +16.7 kcal/mol

reactant: C/C(=C1/C[C@@H:1](Cl)[B:2]1[NH2:3])[C@H](C)Cl
product: C/C(=C(/C[CH2:1]Cl)[B:2]=[NH:3])C(C)Cl
bonds: broken C1–B2, N3–H4; formed C1–H4
reaction energy: +4.8 kcal/mol

reactant: C/C([C@H](C)Cl)=[C:1]1/C[C@@H](Cl)[B:2]1[NH2:3]
product: C/C([C@H](C)Cl)=[CH:1]/C[C@@H](Cl)[B:2]=[NH:3]
bonds: broken C1–B2, N3–H4; formed C1–H4
reaction energy: +9.7 kcal/mol